Lowest calculated barriers found (gas phase, electronic energies; relative to separate molecules; products apart, ions in contact; closed-shell steps only)

product, reaction energy, barrier (kcal/mol)

From CCC1(CNN)CCS1
C=C(CC)CNN.C=S	32.9 ± 0.6	56.9 ± 2.1  (retro-[2+2] cycloaddition)
C=C.CCC(=S)CNN	26.2 ± 0.7	66.7 ± 0.6  (retro-[2+2] cycloaddition)
CCC1(C=N)CCS1.N	-13.1 ± 0.6	69.0 ± 0.7  (loss of ammonia)
From C=CC(C)=C=CCl
CC1=CC/C1=C\Cl	-6.5 ± 0.5	36.2 ± 0.5  (ring closure (ring of 4))
C#C/C(C)=C\CCl	-1.2 ± 0.5	45.6 ± 0.5  ([1,5] shift of a group)
C/C=C(/C)C#CCl	3.9 ± 0.5	50.5 ± 0.5  ([1,5] hydrogen shift)
C#CC(=C)C=C.Cl	16.6 ± 0.5	53.9 ± 0.5  (loss of hydrogen chloride)
C#C/C(C)=C/CCl	0.7 ± 0.5	61.5 ± 0.5  ([1,5] shift of a group)
C#C.CC#CCCl	41.6 ± 0.5	73.9 ± 0.5  (loss of acetylene)
C/C=C1\C\C1=C/Cl	13.9 ± 0.5	77.6 ± 2.1
C/C=C(\C)C#CCl	5.5 ± 0.5	79.9 ± 0.5  ([1,5] hydrogen shift)
From BC(C)(C)NCO
BC(C)(C)N.C=O	17.0 ± 0.5	39.9 ± 0.5  (loss of formaldehyde)
BC(C)(C)N=C.O	11.0 ± 0.5	51.3 ± 0.5  (loss of water)
From O=CC1(F)NS1.[C-]#[N+]C(=O)F
C#N.O=CC1(F)SN1C(=O)F	-19.7 ± 0.8	36.4 ± 0.8
N=C(F)C(=O)C(=S)/N=C(\O)F	-54.2 ± 0.8	46.9 ± 0.8
[C-]#[N+][C@H](OC(=O)F)[C@@]1(F)NS1	-22.1 ± 0.8	69.0 ± 2.1
From C[N+](C)=CC(S)CN
C=[N+](C)C.NCC=S	22.6 ± 0.6	63.4 ± 2.1
C/N=C/C(S)C[NH2+]C	-3.7 ± 0.6	73.5 ± 0.6  ([1,5] shift of a group)
From CN1C[C@H](F)[C@@]1(F)C=O
C=NCC(F)/C(F)=C\O	1.9 ± 0.6	50.2 ± 0.6